Reactions found by calculation (electronic energies, gas phase; relative to the pair in contact)

C1C[CH:1]=[CH:2]C1.O=[S+:3][CH3:4] → O=[S+:3][C@@H:2]1CCC[C@@H:1]1[CH3:4] (two become one): broken S3–C4; formed C1–C4, C2–S3; reaction energy -0.3 ± 0.6 kcal/mol   barrier 25.1 ± 0.6 kcal/mol


C=[N+]([O-])[O-:3].O=C/C=C\[CH:1]1C[CH2:2]1 → C=[N+]([O-])[O:3][CH2:2]C/[CH:1]=C/C=C/[O-] (two become one): broken C1–C2; formed C2–O3; reaction energy 3.6 ± 0.8 kcal/mol   barrier 28.5 ± 0.8 kcal/mol

C=[N+]([O-])[O-:4].O=[CH:1]/C=C\[CH:2]1C[CH2:3]1 → C=[N+]([O-])[O:4][C@@H:2]1C=C[C@H:1]([O-])[CH2:3]C1 (two become one): broken C2–C3; formed C1–C3, C2–O4; reaction energy 13.3 ± 0.8 kcal/mol   barrier 58.7 ± 0.8 kcal/mol

C=[N+]([O-])[O-:4].O=C/C=[CH:1]\C1[CH2:2][CH2:3]1 → C=[N+]([O-])[O:4][CH2:3][C@H]1[C@H:1](/C=C/[O-])[CH2:2]1 (two become one): broken C2–C3; formed C1–C2, C3–O4; reaction energy 24.1 ± 0.8 kcal/mol   barrier 76.0 ± 2.2 kcal/mol